Computed reactions, easiest found (gas phase, electronic energies; reactants and products apart; closed-shell steps only; machine-learned potential)

**C[C@H]1C[C@@H](O)[C@H](F)C1**
* C[C@@H]1C=C[C@H](O)C1.F, activation energy 62.2 ± 0.6 kcal/mol, reaction energy 12.7 ± 0.6 kcal/mol  (loss of hydrogen fluoride)
* CC1CC=C(O)C1.F, activation energy 62.7 ± 0.6 kcal/mol, reaction energy 8.8 ± 0.6 kcal/mol  (loss of hydrogen fluoride)
* C[C@H]1C=C[C@H](F)C1.O, activation energy 70.3 ± 0.6 kcal/mol, reaction energy 11.2 ± 0.6 kcal/mol  (loss of water)
* CC1CC=C(F)C1.O, activation energy 76.7 ± 0.6 kcal/mol, reaction energy 12.2 ± 0.6 kcal/mol  (loss of water)
* C[C@H]1C[C@@H](O)C[C@@H]1F, activation energy 83.8 ± 0.6 kcal/mol, reaction energy -0.3 ± 0.6 kcal/mol
* CC(C)CC(F)C=O, activation energy 84.2 ± 0.6 kcal/mol, reaction energy 7.8 ± 0.6 kcal/mol
* CC(CC=O)CCF, activation energy 87.4 ± 0.6 kcal/mol, reaction energy 8.9 ± 0.6 kcal/mol

**C=CN(C)C.NN1C/C1=C/P**
* C[C@H](N(C)C)[C@]1(C=P)CN1N, activation energy 19.9 ± 0.8 kcal/mol, reaction energy -29.7 ± 0.8 kcal/mol  (addition)

**C=CC(O)C(=O)CCS**
* C=CC(O)C(=C)O.C=S, activation energy 46.9 ± 0.7 kcal/mol, reaction energy 38.6 ± 0.6 kcal/mol
* O=C1CCSCCC1O, activation energy 60.1 ± 0.7 kcal/mol, reaction energy -19.3 ± 0.6 kcal/mol
* C=C/C(O)=C(\O)CCS, activation energy 74.5 ± 0.6 kcal/mol, reaction energy 5.7 ± 0.6 kcal/mol  ([1,3] hydrogen shift)
* C=C=CC(=O)CCS.O, activation energy 83.8 ± 0.6 kcal/mol, reaction energy 20.3 ± 0.6 kcal/mol  (loss of water)

**C=N[C@H]1CC=CC(=O)[C@@]1(C)F**
* C=C[C@H]1CN=C[C@](C)(F)C1=O, activation energy 56.4 ± 0.8 kcal/mol, reaction energy 5.9 ± 0.8 kcal/mol  ([3,3] sigmatropic shift)

**[C-]1=C[SiH2]C=[NH+]1**
* [C]1C=[SiH]CN1, activation energy 20.8 ± 0.4 kcal/mol, reaction energy -5.0 ± 0.4 kcal/mol  ([1,2] hydrogen shift)
* C#CNC=[SiH2], activation energy 20.9 ± 0.4 kcal/mol, reaction energy 7.7 ± 0.4 kcal/mol  (ring opening)
* [C]1C[SiH]=CN1, activation energy 24.6 ± 0.3 kcal/mol, reaction energy -0.4 ± 0.3 kcal/mol  ([1,2] hydrogen shift)
* C1=C[SiH2]C=N1, activation energy 38.4 ± 0.4 kcal/mol, reaction energy -52.3 ± 0.4 kcal/mol  ([1,2] hydrogen shift)

**C[SiH2]C#CF**
* C[SiH]=C=CF, activation energy 51.3 ± 0.4 kcal/mol, reaction energy 6.9 ± 0.4 kcal/mol  ([1,3] hydrogen shift)
* C=[SiH]C#CF.[H][H], activation energy 94.1 ± 0.4 kcal/mol, reaction energy 58.1 ± 0.4 kcal/mol  (loss of hydrogen)
* C#CF.C=[SiH2], activation energy 97.5 ± 0.4 kcal/mol, reaction energy 64.1 ± 0.4 kcal/mol